Lowest calculated barriers found (gas phase, electronic energies; products apart; closed-shell steps only)

reaction, barrier, reaction energy (kJ/mol)
C/C(S)=C1\N=COCCO1 >> C=CO/C=N\C(=O)C(C)S  207 ± 3  -12 ± 3
C/C(S)=C1\N=COCCO1 >> CC1(S)CCOC=NC1=O  220 ± 9  -96 ± 3
C/C(S)=C1\N=COCCO1 >> CC1(S)CCO/C1=N/C=O  261 ± 3  -108 ± 3
C/C(S)=C1\N=COCCO1 >> C/C(S)=C1/OCCN1C=O  267 ± 9  -68 ± 3
C/C(S)=C1\N=COCCO1 >> C=C(S)C1=NCOCCO1  289 ± 3  15 ± 3
C/C(S)=C1\N=COCCO1 >> C=CO/C=N\C(O)=C(/C)S  304 ± 3  36 ± 3
C/C(S)=C1\N=COCCO1 >> C.S=C=C1N=COCCO1  449 ± 3  137 ± 3
N[SiH2]Cl >> Cl.N=[SiH2]  307 ± 1  331 ± 1
N[SiH2]Cl >> N=[SiH]Cl.[H][H]  339 ± 1  250 ± 1
N[SiH2]Cl >> [SiH3]NCl  500 ± 1  302 ± 1
C=C(CN)OC >> CO/C(C)=C\N  305 ± 2  -5 ± 2
C=C(CN)OC >> CCC(=O)CN  319 ± 2  -92 ± 2
C=C(CN)OC >> C=C=CN.CO  361 ± 2  137 ± 2
C=C(CN)OC >> C=COC.C=N  379 ± 9  106 ± 2
C=C(CN)OC >> C=C1CN1.CO  399 ± 2  176 ± 2